Easiest reactions found, calculated (gas phase, electronic energies; products apart; closed-shell steps only)

reaction, barrier, reaction energy (kcal/mol)
B/C(O/C(C)=N\C)=C(/O)Cl -> B/C(O/C(C)=[NH+]\C)=C(/[O-])Cl | 31.1 ± 0.7 | -9.3 ± 0.7
B/C(O/C(C)=N\C)=C(/O)Cl -> BC(=C=O)O/C(C)=N\C.Cl | 56.4 ± 0.7 | 10.6 ± 0.7
CO[C@@H]1C[C@@]1(C)N=N -> C=C(OC)/C(C)=N\N | 46.9 ± 0.6 | -16.7 ± 0.6
CC1(N)OC2(C)[NH2+][BH-]12 -> C[C-]1[NH2+][BH-]2[NH2+]C2(C)O1 | 41.3 ± 0.6 | 32.5 ± 0.6
NC1CSNO1 -> N=CCSNO | 54.1 ± 0.5 | 12.0 ± 0.4
NC1CSNO1 -> [NH3+]C1[CH-]SNO1 | 68.5 ± 0.5 | 56.5 ± 0.5
CC(C)N1CC1P(C)C -> CC(C)/N=C/CP(C)C | 58.4 ± 2.1 | -18.0 ± 0.6
CC(C)N1CC1P(C)C -> CC(C)=NC(C)P(C)C | 70.8 ± 2.1 | -17.6 ± 0.6
CCC#CCC(C)OC -> C=C=CCC.C=COC | 64.6 ± 0.4 | 25.0 ± 0.4
CCC#CCC(C)OC -> C/C=C/C#CCC.CO | 65.3 ± 0.4 | 15.0 ± 0.4
CCC#CCC(C)OC -> C=CCC#CCC.CO | 71.3 ± 0.4 | 19.7 ± 0.4
CCC#CCC(C)OC -> C#CCC(C)OC.C=C | 114.8 ± 0.4 | 29.6 ± 0.4
CCC#CCC(C)OC -> CCC#CC(CC)OC | 124.9 ± 0.4 | 1.7 ± 0.4